Loss of carbon dioxide, calculated (gas phase, no zero-point energy; products apart; closed-shell steps only; ±0.5 kcal/mol)

reaction energy in kcal/mol
O=C1CC(=C=S)CO1>>C=C1CC1=S.O=C=O  22
CC(C)(N)C(=O)O>>CC(C)N.O=C=O  -3
CCC1OC1=O>>C=CC.O=C=O  -31
C=C=C=CC(=O)O>>C=C=C=C.O=C=O  -4
N=C1CNOC(=O)S1>>N=CC(N)=S.O=C=O  -55
C=C=C=CC(=O)O>>C#CC=C.O=C=O  -12